Easiest reactions found, calculated (electronic energies, gas phase; relative to separate molecules; products apart, ions in contact)

Reactant: C=C[C@@](O)(C=O)[C@H](C)O
Product: C/C=C(\O)C=O.CC=O
Barrier: 40.3 ± 0.4 kcal/mol
Reaction energy: 4.7 ± 0.4 kcal/mol

Reactant: C=C[C@@](O)(C=O)[C@H](C)O
Product: C/C=C(/O)C=O.CC=O
Barrier: 41.2 ± 0.4 kcal/mol
Reaction energy: 8.4 ± 0.4 kcal/mol

Reactant: C=C[C@@](O)(C=O)[C@H](C)O
Product: C=C/C(O)=C/O.CC=O
Barrier: 46.4 ± 0.4 kcal/mol
Reaction energy: 18.5 ± 0.4 kcal/mol

Reactant: C=C[C@@](O)(C=O)[C@H](C)O
Product: C=C/C(O)=C/O.C=CO
Barrier: 48.5 ± 0.5 kcal/mol
Reaction energy: 27.8 ± 0.4 kcal/mol

Reactant: C=C[C@@](O)(C=O)[C@H](C)O
Product: C=CC(O)(CO)C(C)=O
Barrier: 57.2 ± 0.4 kcal/mol
Reaction energy: -2.5 ± 0.4 kcal/mol

Reactant: C=C[C@@](O)(C=O)[C@H](C)O
Product: C=CC(=O)C(C)O.[C-]#[O+].[H][H]
Barrier: 66.6 ± 0.5 kcal/mol
Reaction energy: 22.8 ± 0.4 kcal/mol

Reactant: C=C[C@@](O)(C=O)[C@H](C)O
Product: C[C@@H]1O[C@H](C)[C@@]1(O)C=O
Barrier: 70.0 ± 0.4 kcal/mol
Reaction energy: 4.3 ± 0.4 kcal/mol

Reactant: C=C[C@@](O)(C=O)[C@H](C)O
Product: C#C.CC(O)/C(O)=C/O
Barrier: 70.3 ± 0.4 kcal/mol
Reaction energy: 47.7 ± 0.4 kcal/mol

Reactant: C=C[C@@](O)(C=O)[C@H](C)O
Product: C=CC(O)(C=C)C=O.O
Barrier: 74.7 ± 0.4 kcal/mol
Reaction energy: 17.6 ± 0.4 kcal/mol

Reactant: C=C[C@@](O)(C=O)[C@H](C)O
Product: C.C=CC(O)(C=O)C=O
Barrier: 92.5 ± 0.4 kcal/mol
Reaction energy: 14.9 ± 0.4 kcal/mol

* * *

Reactant: CNCC(C)C(C)(Cl)Cl
Product: C=C(Cl)C(C)CNC.Cl
Barrier: 50.6 ± 0.7 kcal/mol
Reaction energy: 16.5 ± 0.6 kcal/mol

Reactant: CNCC(C)C(C)(Cl)Cl
Product: CNC/C(C)=C(\C)Cl.Cl
Barrier: 51.6 ± 0.6 kcal/mol
Reaction energy: 15.7 ± 0.6 kcal/mol

Reactant: CNCC(C)C(C)(Cl)Cl
Product: C[NH2+]C/C(C)=C(\C)Cl.[Cl-]
Barrier: 63.5 ± 0.6 kcal/mol
Reaction energy: 2.8 ± 0.6 kcal/mol

Reactant: CNCC(C)C(C)(Cl)Cl
Product: C=NC.CCC(C)(Cl)Cl
Barrier: 105.4 ± 0.7 kcal/mol
Reaction energy: 18.1 ± 0.6 kcal/mol

* * *

Reactant: C#CC(=S)C=S.CS/C(C)=C/F
Product: C/[S+]=C(\C)C(F)C=C=C([S-])C=S
Barrier: 10.7 ± 0.9 kcal/mol
Reaction energy: 4.6 ± 0.9 kcal/mol

Reactant: C#CC(=S)C=S.CS/C(C)=C/F
Product: C#C[C@@](S)(C=S)[C@H](F)C(=C)SC
Barrier: 17.1 ± 0.8 kcal/mol
Reaction energy: -14.4 ± 0.8 kcal/mol

Reactant: C#CC(=S)C=S.CS/C(C)=C/F
Product: CS[C@@]1(C)SC(C=S)=C=C[C@@H]1F
Barrier: 22.1 ± 0.8 kcal/mol
Reaction energy: -25.3 ± 0.9 kcal/mol

* * *

Reactant: O/C=C\C(O)=S.SN1CC1(S)Cl
Product: O/C=C\[C@@](O)(S)SN1C[C@]1(S)Cl
Barrier: 34.8 ± 0.9 kcal/mol
Reaction energy: 2.1 ± 0.8 kcal/mol

Reactant: O/C=C\C(O)=S.SN1CC1(S)Cl
Product: O/C(S)=C/[C@@H](O)[C@@H]1N(S)[C@]1(S)Cl
Barrier: 53.1 ± 0.8 kcal/mol
Reaction energy: 2.2 ± 0.8 kcal/mol